Computed reactions, easiest found (gas phase, electronic energies; relative to separate molecules; closed-shell steps only; ±0.02 eV)

CCC1NCCC1=O
* CCC1[NH2+]CC=C1[O-], activation energy 2.60 eV, energy change 1.67 eV  (hydrogen shift)
* C=NC(CC)C(C)=O, activation energy 2.86 eV, energy change 0.54 eV
* CCC1NCC=C1O, activation energy 3.39 eV, energy change 0.57 eV  ([1,3] hydrogen shift)
* CC[C@@H]1N2CC[C@@]12O, activation energy 3.62 eV, energy change 1.71 eV

CN1C/C1=N/Cl.N=C1ON1Cl
* C[N+]1(N(Cl)C(=N)[O-])C/C1=N/Cl, activation energy 0.05 eV, energy change -0.70 eV

C=C(C=C=N)OC
* COC1=CC(=N)C1, activation energy 1.47 eV, energy change -0.17 eV  (ring closure (ring of 4))
* CO/C(C)=C/C#N, activation energy 1.74 eV, energy change -1.11 eV  ([1,5] hydrogen shift)
* C=C([CH-]C#N)[OH+]C, activation energy 2.15 eV, energy change 1.74 eV  ([1,5] hydrogen shift)
* C=C(OC)C1C=N1, activation energy 2.73 eV, energy change 0.82 eV
* C=C(C#CN)OC, activation energy 3.77 eV, energy change 0.64 eV